Calculated relative energies of isomers, kcal/mol (gas phase, no zero-point energy; best shapes found; machine-learned potential, ±0.6 kcal/mol)

C=NC1=C(C)NCC1=O  0
C/N=C1\C(=O)CN=C1C  6
C=NC1=C(O)CN=C1C  9
C=NC1=C(C)N=CC1O  21